Calculated reactions (gas phase, no zero-point energy; from a machine-learned potential)

reaction, barrier (kJ/mol)
CN1C[C@@H]2C[C@@H](O2)O1 >> C=CON(C)CC=O  194 ± 3
CN1C[C@@H]2C[C@@H](O2)O1 >> C=NC[C@@H]1C[C@H](O)O1  214 ± 9
CN1C[C@@H]2C[C@@H](O2)O1 >> C=CCN(C)OC=O  230 ± 2